Computed reactant, transition state and product (gas phase, electronic energies; ±2 kJ/mol)

C=C(P)C(S)OC → C=C(P)C=S.CO (loss of methanol)

Reactant (Å):
C 0.395 -1.731 -1.511
C 0.165 -1.090 -0.363
P -0.289 -1.945 1.194
C 0.431 0.381 -0.152
S 0.624 1.374 -1.666
O -0.594 0.852 0.684
C -0.292 2.081 1.318
H 0.766 -1.207 -2.380
H 0.226 -2.795 -1.595
H -0.505 -3.212 0.612
H -1.654 -1.600 1.236
H 1.399 0.499 0.353
H -0.567 1.043 -2.180
H -0.145 2.873 0.582
H -1.140 2.322 1.950
H 0.608 1.985 1.932

Transition state (Å), 162 kJ/mol above it:
C 0.530 -1.824 -1.531
C 0.321 -1.093 -0.434
P 0.004 -1.793 1.228
C 0.508 0.394 -0.453
S 0.466 1.300 -1.985
O -0.784 1.012 0.170
C -0.505 1.983 1.201
H 0.782 -1.337 -2.464
H 0.453 -2.902 -1.510
H -0.071 -3.146 0.837
H -1.396 -1.605 1.248
H 1.304 0.692 0.231
H -0.839 1.524 -0.858
H 0.211 2.711 0.822
H -1.446 2.461 1.449
H -0.109 1.455 2.064

Product (Å), at 49 kJ/mol:
C 0.875 -1.953 -1.863
C 0.670 -1.175 -0.788
P 0.333 -1.826 0.892
C 0.882 0.275 -0.861
S 0.687 1.215 -2.173
O -1.472 1.097 0.813
C -0.913 2.122 1.619
H 1.191 -1.512 -2.799
H 0.751 -3.025 -1.817
H 0.175 -3.174 0.510
H -1.047 -1.544 0.937
H 1.190 0.738 0.074
H -1.606 1.452 -0.068
H 0.005 2.524 1.185
H -1.614 2.942 1.777
H -0.678 1.673 2.579

Bond lengths, start to saddle to product (Å; atoms in order): C4–O6 1.40, 1.56, 3.00; S5–H13 1.34, 1.74, 3.12; O6–H13 2.87, 1.15, 0.96